[1,3] hydrogen shift: 10 computed examples (electronic energies, gas phase; closed-shell steps only)

(barrier; kJ/mol)
O=C(O)c1noc(CO)n1 → O=C(O)C1=NO/C(=C\O)N1: 363 ± 3
CC(=O)C1CN(C)O1 → C/C(O)=C1/CN(C)O1: 293 ± 2
CC1CC(=O)/C(=C/O)S1 → CC1C=C(O)/C(=C/O)S1: 303 ± 3
C[C@]1(O)C[C@H](N)CC(N)=N1 → C[C@]1(O)C[C@H](N)CC(=N)N1: 200 ± 3
CCC1C[SiH2]/C(=C\[SiH3])C1 → CC[C@H]1C[SiH2][C@@H](C=[SiH2])C1: 295 ± 3
CC(C)[O-] → [CH2-]C(C)O: 160 ± 1
C=CSC(C)C(=C)O → C=CSC(C)C(C)=O: 256 ± 2
CC1=C(Cl)C(=S)CO1 → C=C1[OH+]CC([S-])=C1Cl: 354 ± 2
CC/C(SCOC)=C(\C)O → CCC(SCOC)C(C)=O: 255 ± 3
CN(O)C(=O)CCl → C[NH+](O)/C([O-])=C/Cl: 290 ± 2